Calculated reactions, lowest barriers found (gas phase, no zero-point energy; reactants and products apart; from a machine-learned potential, ±0.8 kcal/mol)

reactant: C#N.O=C(F)Cc1ccco1
product: O=C(F)C[C@@]12C=C[C@@H](N=C1)O2
barrier: 33.9 kcal/mol
reaction energy: +13.2 kcal/mol

reactant: C#N.O=C(F)Cc1ccco1
product: N=CC1C=CO/C1=C\C(=O)F
barrier: 40.5 kcal/mol
reaction energy: +4.7 kcal/mol

reactant: C#N.O=C(F)Cc1ccco1
product: N#CC1(CC(=O)F)C=CCO1
barrier: 43.4 kcal/mol
reaction energy: -4.2 kcal/mol

reactant: C#N.O=C(F)Cc1ccco1
product: N=CO/C(F)=C/c1ccco1
barrier: 44.3 kcal/mol
reaction energy: +14.2 kcal/mol

reactant: C#N.O=C(F)Cc1ccco1
product: N#C[C@@H]1C=C[C@@H](CC(=O)F)O1
barrier: 46.2 kcal/mol
reaction energy: -5.6 kcal/mol

---

reactant: C#N.CC(=O)F
product: C=C(F)OC=N
barrier: 45.9 kcal/mol
reaction energy: +19.6 kcal/mol

reactant: C#N.CC(=O)F
product: CC(=O)/N=C\F
barrier: 48.6 kcal/mol
reaction energy: -1.1 kcal/mol

reactant: C#N.CC(=O)F
product: F.[C-]#[N+]C(C)=O
barrier: 48.7 kcal/mol
reaction energy: +20.5 kcal/mol

reactant: C#N.CC(=O)F
product: [C-]#[N+]C(C)(O)F
barrier: 60.4 kcal/mol
reaction energy: +13.2 kcal/mol